Calculated reactions, lowest barriers found (gas phase, no zero-point energy; ±0.7 kcal/mol)

# CNC#C/C(C)=N\C(O)O

| product | reaction energy (kcal/mol) | barrier (kcal/mol) | kind |
|---|---|---|---|
| CNC(O)=C=C(C)/N=C/O | -5.4 | 43.6 | [1,5] shift of a group |
| CNC(O)=C=C(C)/N=C\O | -7.9 | 49.4 | [1,5] shift of a group |
| CNC#CC(C)(O)/N=C/O | +3.1 | 64.9 | [1,3] shift of a group |